Loss of acetaldehyde, calculated reaction energy (gas phase, no zero-point energy; products apart; closed-shell steps only; ±0.5 kcal/mol)

reaction energy in kcal/mol
CCOC1(C)CCC1>>CC1CCC1.CC=O  +9
C=COC(F)CCl>>CC=O.F/C=C/Cl  +16
C/C(N)=C(\N=C=O)C(C)O>>CC(N)=C=NC=O.CC=O  +50
CC(=O)C(C)CO>>C=CCO.CC=O  +33
CC(O)SCBr>>CC=O.SCBr  +16
C=NOC(C)OC#CO>>C=NC(O)=C=O.CC=O  -48